Computed reactions, easiest found (gas phase, electronic energies; reactants and products apart; ±0.7 kcal/mol)

Reactant: CC(Cl)OC=N.NC1=NCC1F
Product: C[C@@H](Cl)O[C@H](N)[C@]1(N)N=C[C@H]1F
Barrier: 54.3 kcal/mol
Reaction energy: -4.3 kcal/mol

Reactant: CC(Cl)OC=N.NC1=NCC1F
Product: C[C@@H](Cl)O[C@@H](N)[C@]1(N)N=C[C@H]1F
Barrier: 55.4 kcal/mol
Reaction energy: -9.1 kcal/mol


Reactant: CN1CCNCC1(C)Cl
Product: C=C1CNCCN1C.Cl
Barrier: 23.2 kcal/mol
Reaction energy: 23.2 kcal/mol

Reactant: CN1CCNCC1(C)Cl
Product: C[C@@H]1CNC[C@@H](Cl)N1C
Barrier: 50.6 kcal/mol
Reaction energy: 1.0 kcal/mol

Reactant: CN1CCNCC1(C)Cl
Product: C=NCC(C)(Cl)N(C)C
Barrier: 114.1 kcal/mol
Reaction energy: 21.9 kcal/mol